Calculated reaction energies (gas phase, no zero-point energy; products apart, ions in contact)

C#CC(C)(S)ON(C)SC
- C#CC(C)([O-])S.C/N=[S+]\C: ΔE = +36 ± 2 kcal/mol
- C#CC(=C)ON(C)SC.S: ΔE = +18 ± 1 kcal/mol
- C#CC(=C)S.CSN(C)O: ΔE = +16 ± 1 kcal/mol
C[C@H](F)N1[C@H]2CO[C@H]21
- C/C(F)=N/C1COC1: ΔE = -27 ± 1 kcal/mol
- C/C=N/[C@@H]1OC[C@@H]1F: ΔE = -22 ± 1 kcal/mol
- C=CN1[C@H]2CO[C@H]21.F: ΔE = +16 ± 1 kcal/mol
C[C@H]1[C@H](S)C(=O)[C@@]1(N)O
- CCC(S)C(=O)C(N)=O: ΔE = -29 ± 1 kcal/mol
- C[C@@H]1C(=N)C(=O)[C@H]1S.O: ΔE = +14 ± 1 kcal/mol